Calculated reactions and barriers (gas phase, no zero-point energy; relative to separate molecules; products in contact; ±3 kJ/mol)

C/C=C\[CH:1]=[O:2].COC(C=[CH2:4])=[CH2:3]>>C/C=C\[CH:1]1[O:2][CH2:4]C=C(OC)[CH2:3]1
formed C1–C3, O2–C4
activation energy 110 kJ/mol   reaction energy -91 kJ/mol

C=C[C:4](OC)=[CH2:3].O=C/[CH:1]=C\[CH3:2]>>C=C[C@:4](OC)([C@H:1](C=O)C=[CH2:2])[CH3:3]
broken C2–H5; formed C1–C4, H5–C3
activation energy 157 kJ/mol   reaction energy -54 kJ/mol

C/[CH:1]=C\[CH:2]=O.C=C(OC)[CH:3]=[CH2:4]>>C=C(OC)[C@@H:3]([C@@H:1](C)C=[C:2]=O)[CH3:4]
broken C2–H5; formed C1–C3, H5–C4
activation energy 207 kJ/mol   reaction energy -86 kJ/mol


CC/[CH:1]=[CH:2]\C=O.COC(C=[CH2:4])=[CH2:3]>>CC[C@H:1]1[C@@H:2](C=O)[CH2:3]C(OC)=C[CH2:4]1
formed C1–C4, C2–C3
activation energy 97 kJ/mol   reaction energy -173 kJ/mol


COC(C=[CH2:4])=[CH2:3].N/[CH:1]=[CH:2]/C=O>>COC1=C[CH2:4][C@H:1](N)[C@@H:2](C=O)[CH2:3]1
formed C1–C4, C2–C3
activation energy 116 kJ/mol   reaction energy -137 kJ/mol

C=C(OC)[CH:3]=[CH2:4].O=C/[CH:1]=C/[NH2:2]>>C=C(OC)[CH2:3][CH2:4][CH:1](C=O)C=[NH:2]
broken N2–H5; formed C1–C4, H5–C3
activation energy 186 kJ/mol   reaction energy -60 kJ/mol

C=[CH:4]C(OC)=[CH2:3].N/[CH:1]=[CH:2]/C=O>>C=[C:4]=C(OC)[CH2:3][CH:2](C=O)[CH2:1]N
broken C4–H5; formed C1–H5, C2–C3
activation energy 231 kJ/mol   reaction energy +18 kJ/mol


CC/[CH:1]=C/C=[O:2].CN(C)[CH:4]=[CH2:3]>>CC[C@H:1]1C=C[O:2][CH2:3][C@H:4]1N(C)C
formed C1–C4, O2–C3
activation energy 149 kJ/mol   reaction energy -75 kJ/mol


CN(C)C=[CH2:2].O=C/C=C\[OH:1]>>C[N+](C)=C[CH3:2].O=C/C=C\[O-:1]
broken O1–H3; formed H3–C2
activation energy 20 kJ/mol   reaction energy -2 kJ/mol

CN(C)C=[CH2:2].O=C/C=[CH:1]\O>>C[N+](C)=C[CH2:2][CH:1](O)/C=C/[O-]
formed C1–C2
activation energy 67 kJ/mol   reaction energy +57 kJ/mol

CN(C)[CH:4]=[CH2:3].O=[CH:2]/C=[CH:1]\O>>CN(C)[C@@H:4]([C@@H:1](O)C=[C:2]=O)[CH3:3]
broken C2–H5; formed C1–C4, H5–C3
activation energy 190 kJ/mol   reaction energy -70 kJ/mol


CN(C)[CH:4]=[CH2:3].COC/C=[CH:1]/C=[O:2]>>COCC=[C:1]=C[O:2][CH:4](N(C)C)[CH3:3]
broken C1–H5; formed O2–C4, H5–C3
activation energy 184 kJ/mol   reaction energy +35 kJ/mol

C=[CH:3]N(C)C.COC/[CH:1]=C/C=[O:2]>>C=[C:3](N(C)C)[O:2]/C=C\[CH2:1]COC
broken C3–H4; formed C1–H4, O2–C3
activation energy 240 kJ/mol   reaction energy -38 kJ/mol

C=[CH:3]N(C)C.COC/[CH:1]=[CH:2]/C=O>>C=[C:3](N(C)C)[CH:2](C=O)[CH2:1]COC
broken C3–H4; formed C1–H4, C2–C3
activation energy 386 kJ/mol   reaction energy -95 kJ/mol


CN(C)[CH:4]=[CH2:3].O=C/[CH:1]=C/[CH2:2]CO>>CN(C)[C@@H:4]([C@H:1](C=O)/C=[CH:2]\CO)[CH3:3]
broken C2–H5; formed C1–C4, H5–C3
activation energy 118 kJ/mol   reaction energy -55 kJ/mol

CN(C)[CH:4]=[CH2:3].O=C/[CH:1]=C/[CH2:2]CO>>CN(C)[C@H:4]([C@@H:1](C=O)/C=[CH:2]/CO)[CH3:3]
broken C2–H5; formed C1–C4, H5–C3
activation energy 119 kJ/mol   reaction energy -63 kJ/mol

CN(C)[CH:3]=[CH2:2].O=C/C=C/CC[OH:1]>>CN(C)[CH2:3][CH2:2][O:1]CC/C=C/C=O
broken O1–H4; formed O1–C2, H4–C3
activation energy 281 kJ/mol   reaction energy -37 kJ/mol


CN(C)[CH:3]=[CH2:2].O=C/C=C/C[NH2:1]>>CN(C)[CH:3]([NH:1]C/C=C/C=O)[CH3:2]
broken N1–H4; formed N1–C3, H4–C2
activation energy 228 kJ/mol   reaction energy -66 kJ/mol